Computed reactant, transition state and product (electronic energies, gas phase; ±0.6 kcal/mol)

CC1(C=O)C=CCN1 → C[C@@]12NC=C[C@@H]1[C@@H]2O

Start (Å)
C -0.80 -0.72 1.63
C -0.20 -0.42 0.26
C -0.20 -1.72 -0.54
O -0.78 -1.86 -1.59
C 1.21 0.09 0.34
C 1.34 1.22 -0.35
C 0.04 1.61 -0.98
N -0.92 0.64 -0.44
H -0.76 0.18 2.24
H -0.26 -1.52 2.14
H -1.85 -1.01 1.53
H 0.37 -2.55 -0.09
H 1.99 -0.42 0.90
H 2.25 1.79 -0.45
H 0.10 1.58 -2.07
H -0.25 2.63 -0.70
H -1.46 0.22 -1.19

Saddle point (Å), 45.2 kcal/mol above the start
C -0.95 -0.83 1.73
C -0.31 -0.30 0.48
C 0.11 -1.24 -0.61
O -0.15 -0.92 -1.83
C 1.14 0.11 0.45
C 1.28 1.15 -0.45
C 0.02 1.43 -1.01
N -0.97 0.86 -0.12
H -0.96 -0.05 2.50
H -0.39 -1.69 2.11
H -1.97 -1.15 1.54
H 0.83 -2.03 -0.41
H 1.92 -0.39 1.01
H 2.21 1.59 -0.77
H 0.04 0.27 -1.87
H -0.23 2.33 -1.54
H -1.81 0.60 -0.60

Product (Å), 12.8 kcal/mol from the start
C -0.95 -0.81 1.73
C -0.37 -0.28 0.46
C 0.35 -1.16 -0.52
O 0.10 -1.10 -1.88
C 1.13 -0.08 0.20
C 1.20 1.21 -0.54
C -0.04 1.67 -0.75
N -1.01 0.90 -0.09
H -0.94 -0.05 2.51
H -0.38 -1.67 2.08
H -1.98 -1.14 1.59
H 0.54 -2.17 -0.19
H 1.88 -0.35 0.92
H 2.11 1.71 -0.84
H 0.41 -0.24 -2.19
H -0.35 2.54 -1.30
H -1.88 0.75 -0.57

Bond lengths, start to saddle to product (Å; atoms in order): C7–H15 1.09, 1.45, 2.43; C3–C5 2.46, 2.00, 1.51; O4–H15 3.58, 1.20, 0.96